Calculated start, saddle point and product (gas phase, no zero-point energy; from a machine-learned potential, ±0.6 kcal/mol)

C[C@H](C[SiH3])[C@@H]1OCSS1 → C/C(=C\OCSS)C[SiH3]

Start (Å)
C 1.0 1.5 0.2
C 0.3 0.2 0.6
C 1.3 -1.0 0.6
Si 2.2 -1.3 -1.0
C -0.9 -0.1 -0.3
O -1.8 1.0 -0.2
C -3.1 0.8 0.2
S -3.0 -0.5 1.5
S -1.9 -1.6 0.2
H 0.3 2.3 0.3
H 1.3 1.5 -0.8
H 1.9 1.7 0.8
H -0.1 0.3 1.6
H 0.8 -1.9 0.9
H 2.1 -0.8 1.3
H 1.3 -1.4 -2.2
H 3.3 -0.3 -1.3
H 2.9 -2.6 -0.9
H -0.6 -0.3 -1.3
H -3.7 0.4 -0.6
H -3.5 1.7 0.6

Saddle point (Å), 54.5 kcal/mol above the start
C 1.0 1.3 0.9
C 0.4 0.0 0.3
C 1.4 -1.1 -0.1
Si 2.3 -0.7 -1.7
C -0.8 -0.0 -0.3
O -1.6 1.0 -0.2
C -3.0 0.6 0.2
S -3.1 0.2 1.9
S -1.9 -1.5 2.0
H 0.1 1.9 1.3
H 1.5 1.9 0.1
H 1.7 1.1 1.7
H -0.3 -0.5 1.2
H 0.9 -2.0 -0.2
H 2.2 -1.2 0.7
H 1.3 -0.6 -2.8
H 3.0 0.6 -1.6
H 3.3 -1.7 -2.0
H -1.2 -1.0 -0.7
H -3.3 -0.3 -0.4
H -3.6 1.5 -0.1

Product (Å), 12.0 kcal/mol from the start
C 1.0 1.5 0.6
C 0.5 0.2 0.0
C 1.5 -0.8 -0.3
Si 2.5 -0.5 -1.9
C -0.8 -0.0 -0.2
O -1.8 0.9 -0.1
C -3.0 0.4 0.4
S -3.0 0.1 2.2
S -2.3 -1.9 2.3
H 0.1 2.2 0.8
H 1.6 2.1 -0.2
H 1.6 1.4 1.4
H -1.0 -1.6 2.2
H 1.1 -1.8 -0.3
H 2.2 -0.9 0.6
H 1.5 -0.5 -3.0
H 3.1 0.8 -1.8
H 3.5 -1.6 -2.1
H -1.1 -1.0 -0.6
H -3.3 -0.5 -0.1
H -3.7 1.2 0.3

Bond lengths, start to saddle to product (Å; atoms in order): C2-H13 1.09, 1.27, 3.25; C5-S9 1.84, 2.91, 3.45; S9-H13 2.95, 2.03, 1.34


NC1(CC#CF)NCO1 → C=O.N=C(N)CC#CF (retro-[2+2] cycloaddition)

Start (Å)
N 1.4 -1.0 -0.3
C 0.3 -0.4 0.3
C 0.2 1.0 -0.2
C 0.0 1.1 -1.7
C -0.1 1.1 -2.9
F -0.2 1.2 -4.2
N 0.3 -0.5 1.7
C -1.1 -0.9 1.6
O -1.0 -1.1 0.2
H 1.4 -2.0 -0.0
H 1.3 -1.0 -1.3
H 1.0 1.6 0.1
H -0.7 1.5 0.2
H 0.4 0.3 2.2
H -1.9 -0.1 1.8
H -1.4 -1.8 2.1

Saddle point (Å), 29.4 kcal/mol above the start
N 0.8 -1.2 -0.3
C 0.3 -0.2 0.3
C 0.2 1.2 -0.4
C 0.5 1.1 -1.8
C 0.8 1.0 -3.0
F 1.1 0.9 -4.3
N 0.2 -0.2 1.7
C -1.2 -1.0 1.7
O -1.8 -0.5 0.6
H 0.8 -2.1 0.2
H 0.7 -1.2 -1.3
H 0.9 1.8 0.1
H -0.8 1.5 -0.2
H -0.0 0.7 2.0
H -1.6 -0.8 2.7
H -0.9 -2.0 1.6

Product (Å), -3.9 kcal/mol from the start
N 0.8 -1.3 -0.3
C 0.7 -0.1 0.4
C 0.1 1.0 -0.5
C 0.7 1.0 -1.9
C 1.1 0.9 -3.0
F 1.5 0.9 -4.2
N 0.8 -0.1 1.6
C -2.0 -0.9 1.7
O -2.6 -0.1 0.9
H 1.3 -2.0 0.3
H 1.0 -1.3 -1.2
H 0.4 1.9 -0.0
H -0.9 0.9 -0.5
H 0.6 0.9 2.0
H -2.0 -0.7 2.8
H -1.6 -1.8 1.4

Bond lengths, start to saddle to product (Å; atoms in order): C2-O9 1.46, 2.18, 3.25; N7-C8 1.47, 1.55, 2.97